Calculated relative energies of isomers, kcal/mol (electronic energies, gas phase; best shapes found; from a machine-learned potential)

C#CC1(F)CNN1 < C=C1N2NCC12F < FC12[C-]=C[NH+]1NC2
0.0, 10.2 ± 0.5, 49.6 ± 0.5

O=CCN1CC[SiH](F)C1 < F[C@@H]1CN2CC[Si@H](C2)O1 < O=C(F)CN1CC[SiH2]C1 < O=C(CF)N1CC[SiH2]C1 < O/C(F)=C/N1CC[SiH2]C1 < O=C(F)C[NH+]1CC[SiH-]C1
0.0, 12.4 ± 0.6, 33.0 ± 0.6, 33.8 ± 0.6, 58.8 ± 0.6, 78.6 ± 0.6

CS[C@@]1(C)/C(=N\S)C[C@@H]1C < C=C(SC)C(C)C/C=N/S < CS[C@@]1(C)[C@@H](N=S)C[C@@H]1C
0.0, 2.6 ± 2.1, 20.2 ± 2.1

C[C@@H]1CS[C@H](C)C1=S < C/C=C(\S)C(C)C=S < C=CCSC(C)C=S < CC1=C([S-])C(C)[SH+]C1
0.0, 20.2 ± 0.6, 25.6 ± 0.6, 44.0 ± 0.6

CCC(=O)C1=CCCSC1 < C/C=C(\O)C1=CCCSC1 < C=C/C=C(\CS)C(=O)CC < CC/C(O)=C1/CS[C@@H]2C[C@H]12 < CCC1=C2CSCCC2O1 < CC/C([O-])=C1\CCC=[S+]C1
0.0, 11.4 ± 0.7, 17.1 ± 0.7, 22.5 ± 0.7, 27.8 ± 0.7, 50.0 ± 2.1

C/N=C/C(CO)CP(C)[SiH3] < CNCC1(CO)CP(C)[SiH2]1 < CN/C=C(\CO)CP(C)[SiH3]
0.0, 1.9 ± 0.7, 3.7 ± 0.7